Easiest reactions found, calculated (gas phase, electronic energies; reactants and products apart; machine-learned potential)

O=C(CS)OP(=O)(O)O

| product | barrier (kJ/mol) | reaction energy (kJ/mol) |
|---|---|---|
| O=C=CS.O=P(O)(O)O | 169 ± 3 | 128 ± 3 |
| O=P(O)(O)OC1(O)CS1 | 184 ± 3 | 69 ± 3 |
| O=C1CS1.O=P(O)(O)O | 200 ± 3 | 122 ± 3 |

---

CC(C)CC(=O)OP(=O)(O)O

| product | barrier (kJ/mol) | reaction energy (kJ/mol) |
|---|---|---|
| CC(C)C=C=O.O=P(O)(O)O | 177 ± 3 | 143 ± 3 |
| CC(C)/C=C(/O)OP(=O)(O)O | 330 ± 3 | 103 ± 3 |

---

C=C(C)CC(=O)OP(=O)(O)O

| product | barrier (kJ/mol) | reaction energy (kJ/mol) |
|---|---|---|
| C=C(C)C=C=O.O=P(O)(O)O | 177 ± 3 | 121 ± 3 |
| CC1COP(=O)(O)OC(=O)C1 | 266 ± 3 | -14 ± 3 |
| CC1=CC(OP(=O)(O)O)OC1 | 321 ± 3 | 47 ± 3 |
| C=C(C)/C=C(\O)OP(=O)(O)O | 326 ± 3 | 82 ± 3 |
| C#CC.C=C(O)OP(=O)(O)O | 342 ± 3 | 260 ± 3 |
| C=C1COC(OP(=O)(O)O)C1 | 377 ± 9 | 61 ± 3 |
| C=C1CO[PH](O)(O)OC(=O)C1 | 408 ± 4 | 192 ± 3 |

---

O=C(CCO)OP(=O)(O)O

| product | barrier (kJ/mol) | reaction energy (kJ/mol) |
|---|---|---|
| O=C=CCO.O=P(O)(O)O | 184 ± 3 | 144 ± 3 |
| C=C(O)OP(=O)(O)O.C=O | 206 ± 3 | 195 ± 3 |
| C=CC(=O)OP(=O)(O)O.O | 237 ± 3 | 55 ± 3 |
| O=P(O)(O)O/C(O)=C/CO | 336 ± 3 | 94 ± 3 |

---

O=C(O)CC(=O)OP(=O)(O)O

| product | barrier (kJ/mol) | reaction energy (kJ/mol) |
|---|---|---|
| O=C(/C=C(\[O-])O)O[P+](O)(O)O | 117 ± 3 | 107 ± 3 |
| O=C=CC(=O)O.O=P(O)(O)O | 163 ± 3 | 110 ± 3 |
| O=C(C=C(O)O)OP(=O)(O)O | 298 ± 3 | 30 ± 3 |
| O=C(O)/C=C(\O)OP(=O)(O)O | 303 ± 3 | 47 ± 3 |

---

C=CN(C)C.O=C(CCCl)OP(=O)(O)O

| product | barrier (kJ/mol) | reaction energy (kJ/mol) |
|---|---|---|
| CN(C)CCOP(=O)(O)OC(=O)CCCl | 175 ± 4 | -46 ± 4 |

---

CC(=O)NCC(=O)OP(=O)(O)O.CC(=O)O

| product | barrier (kJ/mol) | reaction energy (kJ/mol) |
|---|---|---|
| C=C(O)OP(O)(O)(O)OC(=O)CNC(C)=O | 160 ± 5 | 110 ± 5 |

---

N.O=C(Cc1ccc(Cl)cc1)OP(=O)(O)O

| product | barrier (kJ/mol) | reaction energy (kJ/mol) |
|---|---|---|
| N.O=P(O)(O)O/C(O)=C\c1ccc(Cl)cc1 | 86 ± 5 | 81 ± 5 |